Ring opening, calculated barrier and reaction energy (gas phase, electronic energies)

barrier, reaction energy in kJ/mol
COC1=C(S[C@](C)([SiH3])Br)[C@H]1C>>C/C=C(/[C]SC(C)([SiH3])Br)OC  96 ± 3  27 ± 3
CC(C)[C@]1(Cl)C=C[C@@H]1O>>CC(C)/C(Cl)=C\C=C\O  107 ± 3  -47 ± 3
C=C=CN1SC1C>>C=C=C/[N+]([S-])=C\C  109 ± 2  8 ± 2
OC1=C2CNSC1O2>>O=C1CNSC=C1O  109 ± 2  -291 ± 2
CCN1C=C(S)C1>>C=C(S)/C=N/CC  119 ± 2  -94 ± 2
O=NCC1C=C(S)C1>>C=C(S)/C=C/CN=O  143 ± 2  -31 ± 2
C#C[C@H]1C(C)=C[C@H]1CC>>C#C/C=C(C)\C=C\CC  145 ± 2  -53 ± 2
CC1(N)CC=C1N>>C=C/C(N)=C(/C)N  176 ± 2  -26 ± 2
CO[C@]12CC1=CC=C[C@H]2N>>COC1=C(/C=C\C=C\N)C1  178 ± 3  38 ± 3